Computed reactions, easiest found (electronic energies, gas phase; reactants and products apart; closed-shell steps only)

Start: CC/N=C1/CC1C
→ C=C(CC)/N=C/C: barrier 2.16 ± 0.09 eV, ΔE -1.00 ± 0.02 eV
→ C=NC(=C)C(C)C: barrier 3.16 ± 0.02 eV, ΔE -0.78 ± 0.02 eV
→ CCNC1=CC1C: barrier 3.91 ± 0.02 eV, ΔE 0.62 ± 0.02 eV

Start: C[C@@H]1O[C@](Br)(ON=S)CS1
→ CC1OC(=O)CS1.S=NBr: barrier 0.72 ± 0.03 eV, ΔE -0.60 ± 0.03 eV
→ CC=O.O=C(Br)CSN=S: barrier 1.21 ± 0.03 eV, ΔE -0.67 ± 0.09 eV
→ CC1OC(Br)=CS1.O=NS: barrier 1.84 ± 0.03 eV, ΔE 0.77 ± 0.03 eV
→ C[C@@H]1O[C@](Br)(SN=O)CS1: barrier 1.88 ± 0.09 eV, ΔE -0.30 ± 0.03 eV

Start: C1=C[C@H]2C[C@@H]1C2.CC1CSC1=O
→ CC1=C(O[C@@H]2C[C@H]3C[C@@H]2C3)SC1: barrier 1.66 ± 0.04 eV, ΔE -0.37 ± 0.04 eV
→ C[C@@]1([C@@H]2C[C@H]3C[C@@H]2C3)CSC1=O: barrier 3.06 ± 0.04 eV, ΔE -1.65 ± 0.04 eV

Start: CC(C)NO.CSNC=O
→ CC(C)NOC=O.CSN: barrier 1.78 ± 0.03 eV, ΔE 0.06 ± 0.03 eV
→ CC(C)N(O)C=O.CSN: barrier 2.02 ± 0.03 eV, ΔE -0.04 ± 0.03 eV

Start: O=C=NCBO
→ O=CN1CB1O: barrier 2.12 ± 0.02 eV, ΔE 0.48 ± 0.02 eV
→ OBOC1=NC1: barrier 2.23 ± 0.02 eV, ΔE 0.70 ± 0.02 eV
→ OC1=NCBO1: barrier 2.36 ± 0.02 eV, ΔE 0.31 ± 0.02 eV
→ O=C1NCBO1: barrier 2.54 ± 0.02 eV, ΔE -0.45 ± 0.02 eV
→ B=O.C=NC=O: barrier 2.89 ± 0.02 eV, ΔE 1.44 ± 0.02 eV
→ B1CO1.N=C=O: barrier 3.42 ± 0.02 eV, ΔE 1.99 ± 0.02 eV
→ OB1CN=CO1: barrier 4.33 ± 0.02 eV, ΔE -1.27 ± 0.02 eV

Start: S=CCCOCl
→ C=CSCl.C=O: barrier 1.81 ± 0.09 eV, ΔE -0.71 ± 0.02 eV

Start: C1=CNOCC1.CCO/N=C\Br
→ CCON[C@@H](Br)[C@H]1C=NOCC1: barrier 1.37 ± 0.04 eV, ΔE -1.10 ± 0.04 eV
→ CCON(CBr)C1C=CCON1: barrier 1.85 ± 0.04 eV, ΔE -0.41 ± 0.04 eV
→ CCON[C@@H](Br)[C@@H]1C=CCON1: barrier 1.96 ± 0.04 eV, ΔE -0.64 ± 0.04 eV

Start: CC1(C)NOOC1(C)SCl
→ CC(=O)SCl.CC(C)=[NH+][O-]: barrier 0.75 ± 0.09 eV, ΔE -1.67 ± 0.03 eV